Addition, calculated reaction energy and barrier (gas phase, no zero-point energy; relative to separate molecules; closed-shell steps only; machine-learned potential)

(reaction energy, barrier; kcal/mol)
Cl[C@@H]1[C@@H]2CN12.OC#CPO → O[C][C@@H](PO)[C@@]1(Cl)[C@@H]2CN21: -2 ± 1, 58 ± 2
CC(=S)/N=C/Cl.ClC(Cl)=C1NN1 → C/C(S)=N/C(Cl)N1NC1=C(Cl)Cl: -18 ± 1, 9 ± 1
C/N=c1\[nH]onc1C.C=CC(O)PS → C=N[C@@]1([C@H](C)[C@@H](O)PS)NON=C1C: -17 ± 1, 39 ± 1
CC(F)(Cl)C=N.CC1=CNC1 → C=C1CN[C@@H]1[C@H](N)[C@](C)(F)Cl: -25 ± 1, 31 ± 1
C1N=NCS1.O=C=C1CNN1 → [O-]/C(=C1\CNN1)[N+]1=NCSC1: -16 ± 2, 3 ± 1
C=C/C=C1/CO1.N=c1ccsn1F → CC(/C=C1/CO1)NC1=C=CSN1F: 17 ± 1, 65 ± 1
C/C(Br)=C/N.COC(=S)CO → CO/C(=C\O)SC(C)(Br)CN: -5 ± 1, 40 ± 1
F/C=C1/OC1=S.FC#CCOP → F/C=C1/OC1SC(F)=C=COP: -37 ± 1, 25 ± 1
CCCC(=O)Cl.FC1=CSCN1 → CCC[C@@H](Cl)O[C@@H]1SCN=C1F: -12 ± 1, 43 ± 1
C=C(N)OC.S=C1CCS1 → COC(=N)CC1(S)CCS1: -22 ± 1, 12 ± 1
CCCC(=O)Cl.FC1=CSCN1 → CCC[C@@](O)(Cl)[C@H]1SCN=C1F: -23 ± 1, 31 ± 1
CC1=C(S)CS1.FC1(CCl)C=C1 → C[C@@]1([C@H]2C[C@]2(F)CCl)SCC1=S: -45 ± 1, 17 ± 1
C/C(C=S)=C\O.N/C=C(/O)PCl → C/C(=C\O)[C@@H](S)[C@@](O)(C=N)PCl: -17 ± 1, 25 ± 1
C1=CC2CN2S1.CC/N=C\Cl → C/C=N/[C@@H](Cl)[C@@H]1C[C@H]2CN2S1: -24 ± 1, 36 ± 1
BrC1=CCS1.SC1=NOCC1 → S=C1CCON1C1(Br)CCS1: -26 ± 1, 20 ± 1
CCC(N)(O)S.O=C1NC=C1F → CC[C@@](N)(O)S[C@H]1NC(O)=C1F: -7 ± 1, 48 ± 1
C#CNC(=C)O.CC(=S)ON → C#CNC(=O)CC(C)(S)ON: -32 ± 1, 10 ± 1
CC1=C(S)CS1.FC1(CCl)C=C1 → C=C1SC[C@@]1(S)[C@H]1C[C@]1(F)CCl: -40 ± 1, 26 ± 1
CC/C=N/C=O.COC12CN1O2 → CC[C@@H](CO[C@]12CN1O2)/N=C\O: -20 ± 1, 45 ± 1
O=C1NCC1F.O=CS → O[C@@H](S)OC1=NC[C@H]1F: 10 ± 1, 26 ± 1
Cl[C@@H]1[C@@H]2CN12.OC#CPO → O[C][C@H](PO)[C@@]12CN1[C@@H]2Cl: -6 ± 1, 60 ± 2
NCSC1=CN1.O=C(P)C1=CC1 → NCSC1=N[C@@H]1[C@H]1C[C@@H]1C(=O)P: -96 ± 1, -2 ± 1
C1CNCN=N1.C=C1CCC1 → C1CC(CN2CCN=NC2)C1: -20 ± 1, 55 ± 1
C=CC(=C)F.CC(N)C(=N)N → C=C[C@@](C)(F)NC(=N)[C@@H](C)N: -20 ± 1, 42 ± 1
C/N=C/CC#N.CO/C(Cl)=C/N → CN[C@@H](CC#N)[C@](Cl)(C=N)OC: -19 ± 1, 24 ± 1